Calculated reactions, lowest barriers found (gas phase, no zero-point energy; relative to separate molecules; products apart, ions in contact)

From COC[N+]#CC1CC1
1. C=O.C=[N+]=CC1CC1; activation energy 30.9 ± 0.6 kcal/mol   ΔE = 9.7 ± 0.6 kcal/mol  (loss of formaldehyde)
2. C[O+]1CCC=C=NC1; activation energy 56.0 ± 0.6 kcal/mol   ΔE = 33.6 ± 0.6 kcal/mol  ([1,5] shift of a group)
3. C=O.C[N+]#CC1CC1; activation energy 61.2 ± 0.6 kcal/mol   ΔE = -2.6 ± 0.6 kcal/mol  (loss of formaldehyde)
4. C.O=C[N+]#CC1CC1; activation energy 88.3 ± 0.7 kcal/mol   ΔE = 10.1 ± 0.6 kcal/mol  (loss of methane)

From C=C1C2C(=O)N12.C[C@]1(F)N[C@@H]1Br
1. C=C1NC(=O)C1Br.CC1(F)C=N1; activation energy 8.8 ± 0.8 kcal/mol   ΔE = -38.7 ± 0.8 kcal/mol

From CC/C(=C/P1OC[SiH2]1)CF
1. CCC(/C=P/OC[SiH3])=C\F; activation energy 41.9 ± 0.7 kcal/mol   ΔE = 7.4 ± 0.7 kcal/mol
2. CCC(/C=P\OC[SiH3])=C/F; activation energy 51.9 ± 0.7 kcal/mol   ΔE = 5.3 ± 0.7 kcal/mol
3. CCC(/C=P\[SiH2]C=O)CF; activation energy 55.2 ± 0.7 kcal/mol   ΔE = 6.1 ± 0.7 kcal/mol
4. CCC(/C=P\[SiH2]CO)=C\F; activation energy 56.5 ± 0.7 kcal/mol   ΔE = 11.6 ± 0.7 kcal/mol
5. CCC(=C=P[SiH2]CO)CF; activation energy 61.1 ± 0.7 kcal/mol   ΔE = 12.1 ± 0.7 kcal/mol
6. CCC(/C=P\OC=[SiH2])CF; activation energy 62.4 ± 2.1 kcal/mol   ΔE = 28.2 ± 0.7 kcal/mol
7. C=O.CC/C(=C/P=[SiH2])CF; activation energy 62.6 ± 0.7 kcal/mol   ΔE = 34.1 ± 0.7 kcal/mol  (retro-[2+2] cycloaddition)
8. CCC(/C=P/[SiH2]CO)=C\F; activation energy 67.1 ± 0.7 kcal/mol   ΔE = 8.2 ± 0.7 kcal/mol